Calculated reactions (gas phase, electronic energies; ±0.7 kcal/mol)

Start: O=COC(N=O)C(=O)CP

| product | barrier (kcal/mol) | kind |
|---|---|---|
| O=C(CP)C1=NOC(O)O1 | 31.1 |  |
| O=C=CP.O=CO/C=N/O | 40.3 |  |
| O=N[C@@H]1O[C@@H](O)O/C1=C\P | 54.6 |  |
| O=CO/C(=N/O)C(=O)CP | 57.6 | [1,3] hydrogen shift |
| O=NC1OCOPCC1=O | 74.1 |  |